Computed reactions and their energies (gas phase, no zero-point energy; reactants and products apart; closed-shell steps only; ±0.6 kcal/mol)

Start: C=C(CN)SC#CO

| product | reaction energy (kcal/mol) |
|---|---|
| C=C1C[NH2+]/C(=[C-]\O)S1 | 37 |
| C#CCN.OC=C=S | 25 |

* * *

Start: CB1[C@@H]2[C@@H](C)[C@H]12.CN1CC(=O)S1

| product | reaction energy (kcal/mol) |
|---|---|
| CB1SN(C)CC(=O)[C@@H]2[C@@H](C)[C@H]12 | -66 |

* * *

Start: CC(=S)C[C@@H]1C[C@@H](O)[C@@H]1C

| product | reaction energy (kcal/mol) |
|---|---|
| C=C(S)C[C@@H]1C[C@@H](O)[C@@H]1C | 4 |
| CC(=S)C[C@H](C)[C@@H](C)C=O | -13 |
| CCC(CC=O)CC(C)=S | -13 |
| CCC(O)C/C=C\C(C)=S | -4 |

* * *

Start: CC(C)=CP(O)C#N

| product | reaction energy (kcal/mol) |
|---|---|
| C#N.C=C(C)/C=P/O | 28 |
| C=C(C)C.N#CP=O | 27 |
| C=C(C)C1C(=N)P1O | 35 |

* * *

Start: C=C(OC)C(O)SC

| product | reaction energy (kcal/mol) |
|---|---|
| C=S.CO/C(C)=C\O | 27 |
| C=S.CO/C(C)=C/O | 30 |
| C=C(C=O)OC.CS | 14 |
| COC(C)(C=O)SC | -6 |

* * *

Start: C=CCC(=N)N.C=CN

| product | reaction energy (kcal/mol) |
|---|---|
| CC(CC=N)CC(=N)N | -27 |
| N=CCCCCC(=N)N | -26 |
| CC(N)C/C=C\C(=N)N | -22 |
| C=CCC(=N)NC=C.N | -3 |